Calculated relative energies of isomers, kJ/mol (electronic energies, gas phase; best shapes found; ±2 kJ/mol)

C/C=C(/Cl)N=S=N  0
C/C=C(Cl)\N=[NH+]/[S-]  52
C/C=C(/Cl)N1NS1  132